Calculated reactions, lowest barriers found (electronic energies, gas phase; closed-shell steps only; from a machine-learned potential)

Reactions of COC/C=C(/C1CCC1)C1CC1

| product | barrier (kcal/mol) | reaction energy (kcal/mol) |
|---|---|---|
| COCC1CCCC=C1C1CC1 | 63 ± 2 | -27 ± 1 |
| COC/C=C1\CCC[C@H]2CC[C@@H]12 | 90 ± 2 | -26 ± 1 |

Reactions of O[C@H]1OC2=CC[C@H]1O2

| product | barrier (kcal/mol) | reaction energy (kcal/mol) |
|---|---|---|
| O=C1O[C@@H]2C[C@H]1[C@@H]2O | 19 ± 1 | -69 ± 1 |